Isomers by computed energy, kcal/mol (electronic energies, gas phase; best shapes found; ±0.3 kcal/mol)

| isomer | energy |
|---|---|
| O=C(O)/C(=C/O)CF | 0.0 |
| O=CC(CF)C(=O)O | 1.4 |
| O=CC(CF)=C(O)O | 3.6 |

| isomer | energy |
|---|---|
| OC[C@H]1CCO[C@H]1O | 0.0 |
| OC[C@H]1CCO[C@@H]1O | 1.6 |
| O=CC(CO)CCO | 9.3 |
| OCC[C@H]1CO[C@@H]1O | 20.8 |